Computed activation energies (gas phase, electronic energies; relative to separate molecules; closed-shell steps only)

NC(C=O)=[C:1]=C(N=O)[NH:2]O>>N/C(C=O)=[CH:1]/C(N=O)=[N:2]/O
broken N2–H3; formed C1–H3
activation energy 48.1 ± 2.1 kcal/mol

N[C:1](=C=C(N=[O:2])NO)[CH:3]=O>>N[C:1]#C/C(=N\[OH:2])NO.[O+]#[C-:3]
broken C1–C3, C3–H4; formed O2–H4
activation energy 51.6 ± 0.7 kcal/mol

NC(C=O)=[C:1]=C(N=O)[NH:2][OH:3]>>N/C(C=O)=[C:1](/C(N=O)=[NH:2])[OH:3]
broken N2–O3; formed C1–O3
activation energy 55.8 ± 0.7 kcal/mol

NC(=[C:1]=C(N=[O:2])NO)[CH:3]=O>>NC1=[C:1](/C(=N\[OH:2])NO)[C:3]1=O
broken C3–H4; formed C1–C3, O2–H4
activation energy 55.9 ± 2.1 kcal/mol

* * *

CC(F)N(C)[C:1](=C=[O:2])[O:3][NH2:4]>>CC(F)N(C)[C:1]#C[OH:2].[O:3]=[NH:4]
broken C1–O3, N4–H5; formed O2–H5
activation energy 56.2 ± 0.7 kcal/mol

CC(F)[N:1](C)[C:2](=C=O)[O:3][NH2:4]>>CC(F)[NH+:1](C)[C:2]#C[O-].[O:3]=[NH:4]
broken C2–O3, N4–H5; formed N1–H5
activation energy 59.3 ± 0.7 kcal/mol

CC(F)N(C)[C:1](O[NH2:3])=[C:2]=O>>C[C@@H](F)N(C)[C@H:1]1O[NH:3][C:2]1=O
broken N3–H4; formed C1–H4, C2–N3
activation energy 60.7 ± 0.8 kcal/mol

C[N:3](C(ON)=[C:4]=O)[CH:2](F)[CH3:1]>>C/[N:3]=C(\ON)[CH:4]=O.F[CH:2]=[CH2:1]
broken C1–H5, C2–N3; formed C4–H5
activation energy 63.9 ± 0.7 kcal/mol

CN(C(F)[CH3:1])[C:2](ON)=[C:3]=O>>CN1[C@H](F)[CH2:1][C@:2]1(ON)[CH:3]=O
broken C1–H4; formed C1–C2, C3–H4
activation energy 71.3 ± 2.1 kcal/mol

* * *

CC[CH:1]([CH2:2][SH:3])[S:4]C(C)C>>CC[CH:1]([CH2:2][S:4]C(C)C)[SH:3]
broken C1–S4, C2–S3; formed C1–S3, C2–S4
activation energy 60.5 ± 0.7 kcal/mol

CC[CH:1](SC(C)C)[CH2:2][SH:3]>>CC[C:1](SC(C)C)=[CH2:2].[SH2:3]
broken C1–H4, C2–S3; formed S3–H4
activation energy 74.7 ± 0.6 kcal/mol

CCC(SC(C)C)[CH2:1][SH:2]>>CCC(SC(C)C)[CH:1]=[S:2].[H:3][H:4]
broken C1–H3, S2–H4; formed H3–H4
activation energy 84.4 ± 0.6 kcal/mol

* * *

CC(C)[C:2]#[C:1]C.Cc1c[cH:3]c([OH:4])o1>>CC1=C[CH:3](/[C:1](C)=[CH:2]/C(C)C)C(=[O:4])O1
broken O4–H5; formed C1–C3, C2–H5
activation energy 23.1 ± 0.5 kcal/mol

CC(C)[C:2]#[C:1]C.Cc1c[cH:3]c([OH:4])o1>>CC1=C[CH:3](/[C:2](C(C)C)=[CH:1]/C)C(=[O:4])O1
broken O4–H5; formed C1–H5, C2–C3
activation energy 23.3 ± 0.5 kcal/mol